Computed reactions, easiest found (electronic energies, gas phase; reactants and products apart; closed-shell steps only; from a machine-learned potential)

reaction, barrier, reaction energy (kJ/mol)
N#COC1=NO[C@H]2COC[C@@H]12 -> N#CO/C(=N/O)C1C=COC1 | 310 ± 3 | 31 ± 3
N#COC1=NO[C@H]2COC[C@@H]12 -> [C]1N[C@@H]2OC[C@@H]3ON=C(O1)[C@@H]32 | 323 ± 9 | 49 ± 3
N#COC1=NO[C@H]2COC[C@@H]12 -> N#CO/C(N=O)=C1/CCOC1 | 339 ± 3 | 106 ± 3
N#COC1=NO[C@H]2COC[C@@H]12 -> C1=NOC2COCC=12.N=C=O | 346 ± 3 | 240 ± 9
N#COC1=NO[C@H]2COC[C@@H]12 -> N#COC(N=O)C1=CCOC1 | 379 ± 3 | 119 ± 3
N#COC1=NO[C@H]2COC[C@@H]12 -> N#COC(=N)C1COCC1=O | 419 ± 3 | -151 ± 3
C=C1N[SiH2]1.C=CC(=O)PF -> C=C1N[SiH]1O/C(=C\C)PF | 42 ± 3 | -214 ± 3
C=C1N[SiH2]1.C=CC(=O)PF -> O=C(CCCC1=N[SiH2]1)PF | 43 ± 3 | -138 ± 3
C=C1N[SiH2]1.C=CC(=O)PF -> N=C1CCC(C(=O)PF)[SiH2]1 | 83 ± 3 | -231 ± 3
C=C1N[SiH2]1.C=CC(=O)PF -> FPC1=CCC2(CO1)N[SiH2]2 | 98 ± 3 | -135 ± 3
C=C1N[SiH2]1.C=CC(=O)PF -> CC(CC1=N[SiH2]1)C(=O)PF | 98 ± 3 | -147 ± 3
C=C1N[SiH2]1.C=CC(=O)PF -> C=C1N[SiH]1C/C=C(\O)PF | 128 ± 3 | -124 ± 3
C=NO[C@](C)(Cl)[C@@H](C)O -> C#N.C[C@@H](O)[C@](C)(O)Cl | 221 ± 3 | -116 ± 3
C=NO[C@](C)(Cl)[C@@H](C)O -> C=C(Cl)C(C)O.CN=O | 280 ± 3 | 146 ± 3
C=NO[C@](C)(Cl)[C@@H](C)O -> C=CC(C)(Cl)ON=C.O | 315 ± 3 | 75 ± 3